Computed reactions and barriers (gas phase, no zero-point energy; closed-shell steps only; machine-learned potential, ±0.6 kcal/mol)

C[C@H:1]1[NH:2]C[C@@H](N)/[C:3]1=C\F>>C/[CH:1]=[N:2]/CC(N)/[CH:3]=C\F
broken C1–C3, N2–H4; formed C3–H4
activation energy 78.9 kcal/mol, ΔE 10.8 kcal/mol

C[C@H]1N[CH2:1][C@@H:2]([NH2:3])/C1=C\F>>CC(N[CH3:1])/C(=C/F)[CH:2]=[NH:3]
broken C1–C2, N3–H4; formed C1–H4
activation energy 103.4 kcal/mol, ΔE 15.3 kcal/mol